Isomers by computed energy, kJ/mol (gas phase, electronic energies; best shapes found; ±3 kJ/mol)

| isomer | energy |
|---|---|
| CS(=O)(=O)OC1CCCCC1 | 0 |
| C=S(=O)(O)OC1CCCCC1 | 203 |
| CS1(=O)(O)OC2CCCCC21 | 209 |

---

| isomer | energy |
|---|---|
| CC1=CCSPOC1 | 0 |
| C[C@]12CSC[C@H]1PO2 | 19 |
| C[C@@H](C=O)[C@H]1CSP1 | 49 |
| C/C(CO)=C1\CSP1 | 83 |
| C=C(CO)C1CSP1 | 94 |
| C[C@@]1([C@H]2CSP2)CO1 | 119 |

---

| isomer | energy |
|---|---|
| CC(F)N(N)C(N)=O | 0 |
| CC(F)N(N)C(=N)O | 73 |
| CC(F)[NH+](N)C(=N)[O-] | 143 |

---

| isomer | energy |
|---|---|
| C=CN1N[C@@H](C)O[Si@@H]1Cl | 0 |
| C[C@@H]1NN=CC[Si@H](Cl)O1 | 16 |
| C=CN/N=C(\C)O[SiH2]Cl | 98 |
| C=C/N=N/C(C)O[SiH2]Cl | 126 |
| CC(O[SiH2]Cl)N1CC=N1 | 174 |

---

| isomer | energy |
|---|---|
| C=CC1=C(C)N=COC1 | 0 |
| C=CC1=C(C)N=CC1O | 12 |
| C=C[C@@H]1C(C)=N[C@H]2O[C@@H]12 | 65 |
| C=C/C=C(C)/N=C\C=O | 65 |
| C=C=N[C@H]1O[C@H]1/C=C/C | 174 |

---

| isomer | energy |
|---|---|
| S=CCC/C=C/c1ccncc1 | 0 |
| C=CSC(C=C)c1ccncc1 | 25 |
| C=CSC1(c2ccncc2)CC1 | 39 |
| C=C/C=C1\C=CN=CC1CC=S | 116 |
| C=C[C@@H]1S[C@H]2C[C@@H]3C=N[C@H]2C=C13 | 214 |